Computed reactions, easiest found (gas phase, no zero-point energy; products apart; from a machine-learned potential)

reaction, barrier, reaction energy (kcal/mol)
CC12CCC(=C1F)CPN2>>C=C1CCC(C)=C1F.N=P,15.6 ± 0.7,11.2 ± 0.7
CC12CCC(=C1F)CPN2>>CC1=C(F)C2(CC2)CPN1,67.1 ± 2.1,-13.2 ± 0.7